Easiest reactions found, calculated (gas phase, electronic energies; products apart; closed-shell steps only; from a machine-learned potential, ±2 kJ/mol)

Start: C=CNC(=C)C(N)=S
* N/C([S-])=C1\CCC=[NH+]1, barrier 231 kJ/mol, reaction energy +8 kJ/mol
* C=C=C(N)SCC=N, barrier 254 kJ/mol, reaction energy +135 kJ/mol
* C=C(/N=C/C)C(N)=S, barrier 287 kJ/mol, reaction energy -16 kJ/mol
* C=C/N=C(/C)C(N)=S, barrier 291 kJ/mol, reaction energy +4 kJ/mol
* C#C.CC(=N)C(N)=S, barrier 294 kJ/mol, reaction energy +133 kJ/mol
* C#CC(N)=S.CC=N, barrier 300 kJ/mol, reaction energy +161 kJ/mol